Calculated reactions and barriers (gas phase, no zero-point energy; products apart; closed-shell steps only; from a machine-learned potential, ±3 kJ/mol)

NOC(=O)C1=C[CH2:1][CH2:2][CH2:3][S:4]1 → NOC(=O)C(C=[CH2:1])=[S:4].[CH2:2]=[CH2:3] (retro-[4+2] cycloaddition): broken C1–C2, C3–S4; barrier 235 kJ/mol   energy change 203 kJ/mol

O=[C:3](C1=[CH:4]CCCS1)[O:2][NH2:1] → O=[C:3]=C1SCCC[CH2:4]1.[NH:1]=[O:2] (fragmentation): broken N1–H5, O2–C3; formed C4–H5; barrier 312 kJ/mol   energy change 210 kJ/mol

NOC(=O)C1=[CH:1]C[CH2:2][CH2:3][S:4]1 → NOC(=O)C([CH2:1]C[CH:2]=[CH2:3])=[S:4] (rearrangement): broken C2–H5, C3–S4; formed C1–H5; barrier 321 kJ/mol   energy change 104 kJ/mol

N[O:1][C:2](=O)C1=C[CH2:3]CCS1 → N[OH:1].O=[C:2]=C1C=[CH:3]CCS1 (fragmentation): broken O1–C2, C3–H4; formed O1–H4; barrier 368 kJ/mol   energy change 166 kJ/mol